Addition: 10 computed examples (gas phase, electronic energies; relative to the pair in contact; machine-learned potential)

(barrier, reaction energy; kcal/mol)
O=C1C=C(Br)C(=O)O1.O=N[O-] | O=NOC1([O-])C=C(Br)C(=O)O1 | 1 ± 1 | 0 ± 1
O=C1C=C([N+](=O)[O-])C(=O)O1.[Cl-] | O=C1OC([O-])=CC1(Cl)[N+](=O)[O-] | 3 ± 1 | 2 ± 1
COC(=O)C1=CC(=O)OC1=O.[OH-] | CO/C([O-])=C1/C(=O)OC(=O)C1O | 3 ± 2 | -63 ± 2
O=C1C=C(c2ccccc2)C(=O)O1.[OH-] | O=C1OC([O-])=C(c2ccccc2)C1O | 6 ± 1 | -28 ± 1
C=C[O-].O=C1C=C(CCl)C(=O)O1 | C=COC1(CCl)C=C([O-])OC1=O | 7 ± 1 | -1 ± 1
O=C1C=C(C(F)F)C(=O)O1.[Cl-] | O=C1OC([O-])=C(C(F)F)C1Cl | 7 ± 1 | 7 ± 1
CC(=O)[O-].CC(C)C1=CC(=O)OC1=O | CC(=O)OC1(C(C)C)C=C([O-])OC1=O | 8 ± 1 | 6 ± 1
C=CCC1=CC(=O)OC1=O.[O-]O | CC(CC1=CC(=O)OC1=O)O[O-] | 9 ± 1 | -20 ± 1
C#CCC1=CC(=O)OC1=O.C[S-] | [CH-]=C(CC1=CC(=O)OC1=O)SC | 13 ± 1 | 7 ± 1
Nc1ccc(C2=CC(=O)OC2=O)cc1.[F-] | Nc1ccc(C2=CC(=O)OC2([O-])F)cc1 | 14 ± 1 | -3 ± 1